Isomers by computed energy, kcal/mol (gas phase, electronic energies; best shapes found; ±0.5 kcal/mol)

CC1(S)SSC1=O < CC(=S)SC(O)=S < CC(=S)C1(O)SS1 < C=C(S)C1(O)SS1
0.0, 5.6, 16.1, 22.4